[1,3] shift of a group, calculated barrier and reaction energy (gas phase, no zero-point energy; closed-shell steps only; machine-learned potential)

(barrier, reaction energy; kcal/mol)
C/C(N)=C1/CC(=O)ON1>>CC1(N)OC(=O)CC1=N  17 ± 1  -46 ± 1
C[C@@H]1C2=CCO[C@@]1(F)OC2>>C=C1[C@@H]2CO[C@@](F)(O2)[C@@H]1C  36 ± 1  -33 ± 1
CC1=CO[C@@H](F)[C@@]1(C)Cl>>CC1=C(C)[C@@H](Cl)O[C@H]1F  40 ± 1  -6 ± 1
O/C=C(\O)CCl>>C=C(O)C(O)Cl  45 ± 1  1 ± 1
ClCOC#CC1=NC1>>O=C=C(CCl)C1=NC1  47 ± 2  -44 ± 1
C=C=NC(F)(Br)SC>>C=C(F)/N=C(\Br)SC  49 ± 1  -16 ± 1
CCSC(C)(CC)N=O>>CC[N+](=O)C(C)([S-])CC  53 ± 1  12 ± 1
O=C1CCO/C(=N\O)O1>>O=C1CCN(O)C(=O)O1  55 ± 2  -22 ± 1
FC(=S)OC1(Br)CC1>>O=C(F)SC1(Br)CC1  55 ± 1  -20 ± 1
N=CN(CCBr)CN=S>>C=NSN(C=N)CCBr  55 ± 2  -13 ± 2
C=COC(=O)CCC>>CCCC(=O)CC=O  57 ± 1  1 ± 1
N/N=C/OC(F)(F)F>>NN(C=O)C(F)(F)F  62 ± 1  -14 ± 1
C=C1OCCC1(O)CC>>CCC1(O)CCCC1=O  67 ± 2  -18 ± 1
CCC1=COC[C@@H](PC)[C@@H]1C>>CC[C@@]1(C=O)C[C@@H](PC)[C@@H]1C  70 ± 2  6 ± 1
CN(C)/C=N/N>>C/N=C/N(C)N  73 ± 1  0 ± 1